Computed reactant, transition state and product (gas phase, electronic energies; ±1.4 kcal/mol)

CSc1cc(CO)no1 → CSC(=O)C=C=NCO

Start (Å)
C -0.51 0.60 -0.62
C -0.72 0.05 0.61
O 0.41 -0.53 1.06
N 1.42 -0.35 0.10
C 0.86 0.32 -0.87
S -2.14 0.01 1.60
C -1.55 -1.00 2.97
C 1.67 0.67 -2.08
O 1.29 -0.09 -3.22
H -1.21 1.14 -1.22
H -2.40 -1.09 3.64
H -0.73 -0.51 3.48
H -1.25 -1.98 2.62
H 1.58 1.74 -2.28
H 2.71 0.43 -1.89
H 0.36 0.07 -3.40

Saddle point (Å), 47 kcal/mol above the start
C -0.21 0.56 -0.41
C -0.41 -0.12 0.84
O 0.49 -0.73 1.41
N 2.15 -0.16 -0.52
C 1.08 0.37 -0.82
S -2.05 -0.01 1.51
C -1.80 -1.02 2.99
C 1.63 0.75 -2.33
O 1.05 -0.08 -3.24
H -0.95 1.15 -0.93
H -2.78 -1.12 3.45
H -1.11 -0.53 3.67
H -1.41 -1.99 2.71
H 1.29 1.79 -2.33
H 2.71 0.70 -2.42
H 0.10 -0.10 -3.09

Product (Å), -11 kcal/mol from the start
C -0.52 0.97 -0.03
C -0.57 -0.01 1.05
O 0.34 -0.74 1.38
N 1.64 1.27 -1.31
C 0.59 1.10 -0.73
S -2.16 -0.04 1.86
C -1.82 -1.35 3.04
C 2.07 0.55 -2.50
O 1.18 -0.41 -2.97
H -1.38 1.59 -0.26
H -2.76 -1.54 3.57
H -1.05 -1.05 3.74
H -1.51 -2.25 2.52
H 2.29 1.31 -3.25
H 2.99 0.04 -2.24
H 0.43 0.03 -3.39

Changing bonds at start, saddle and product (Å; atoms numbered as listed): O3-N4 1.40, 2.61, 3.60; C5-C8 1.49, 1.65, 2.37; N4-C8 2.43, 2.09, 1.46